Loss of hydrogen, calculated (gas phase, no zero-point energy; products apart; closed-shell steps only; from a machine-learned potential)

barrier, reaction energy in kcal/mol
C[C@H](NCN=N)[C@@H](C)O → C[C@H](NC=[N+]=[N-])[C@@H](C)O.[H][H]: 50.8 ± 0.7, 35.0 ± 0.6
O/C=C(\P)C(O)F → O=CC(=P)C(O)F.[H][H]: 56.9 ± 0.5, 31.4 ± 0.5
C[C@@H](O)[Si@H](C=O)CO → C[C@@H](O)[Si@]1(C=O)CO1.[H][H]: 61.6 ± 0.6, 22.8 ± 0.6
CC1=C(O)C1CO → CC1=C(CO)C1=O.[H][H]: 73.2 ± 0.3, 14.8 ± 0.3
C=C=C(O)C(C)(C)F → C#CC(=O)C(C)(C)F.[H][H]: 74.7 ± 0.6, 28.0 ± 0.6
CCC(C)CC#CN → CCC(C)C=C=C=N.[H][H]: 87.6 ± 0.6, 36.3 ± 0.6
C/C=C1\N[C@@H](O)C=N[C@H]1C → [C-]#[N+]C(C)/C(=C/C)NC=O.[H][H]: 91.1 ± 0.8, 30.5 ± 0.7
C=C([SiH3])SN → NSC1=C[SiH2]1.[H][H]: 91.5 ± 0.4, 44.1 ± 0.3
[SiH3]C1(Cl)CCC1 → Cl[C@]12C[C@H](C1)[SiH2]2.[H][H]: 91.7 ± 0.4, 42.7 ± 0.4
OC(CF)CCF → O=C(CF)CCF.[H][H]: 96.7 ± 0.5, 26.4 ± 0.5
COS(=O)(=O)OCO → COS(=O)(=O)OC=O.[H][H]: 96.8 ± 0.6, 22.5 ± 0.6
C=C(F)/C(N)=C(\C)CC → C/C=C1\CCC(F)=C1N.[H][H]: 98.1 ± 2.1, 13.3 ± 0.6